Addition, calculated barrier and reaction energy (electronic energies, gas phase; relative to separate molecules; closed-shell steps only; from a machine-learned potential)

barrier, reaction energy in kJ/mol
- CC(=O)CCBr.Oc1ccccc1 → C[C@](O)(CCBr)[C@@H]1C=CC=CC1=O: 104 ± 4, +22 ± 4
- BO.C#CCCBr → BO/C=C/CCBr: 247 ± 2, -113 ± 2
- C=CC(=C)C.CC(C)CBr → CC(C)=CCC(Br)C(C)C: 223 ± 9, -91 ± 3
- Br.Cc1ccc(CBr)cc1 → CC1=CC=C(CBr)CC1Br: 167 ± 3, +34 ± 3
- NC(=O)CBr.Oc1ccccc1 → N=C(CBr)OC1(O)C=CC=CC1: 231 ± 4, +105 ± 4
- C#N.CC(=O)CBr → C=C(CBr)OC=N: 164 ± 2, +12 ± 2